Computed activation energies (gas phase, electronic energies; from a machine-learned potential)

Start: CN(C)CBBr
- CN1CB(Br)C1.[H][H]: activation energy 54.1 ± 0.5 kcal/mol  (loss of hydrogen)


Start: COBCCN
- COB1CCN1.[H][H]: activation energy 52.8 ± 0.4 kcal/mol  (loss of hydrogen)
- C=CBOC.N: activation energy 55.9 ± 0.4 kcal/mol  (loss of ammonia)
- C=[O+][BH2-]CCN: activation energy 65.1 ± 0.4 kcal/mol  ([1,3] hydrogen shift)
- B=O.C.C=CN: activation energy 80.6 ± 0.4 kcal/mol
- C.NCCB=O: activation energy 81.2 ± 0.4 kcal/mol  (loss of methane)
- COB/C=C/N.[H][H]: activation energy 96.2 ± 0.4 kcal/mol  (loss of hydrogen)


Start: FC(F)CB[SiH3]
- C=CF.FB[SiH3]: activation energy 18.0 ± 0.4 kcal/mol
- F.F/C=C/B[SiH3]: activation energy 55.4 ± 0.4 kcal/mol  (loss of hydrogen fluoride)


Start: C=CBCS(C)=O
- C=C/[BH-]=C\[S+](C)O: activation energy 36.8 ± 0.5 kcal/mol  ([1,3] hydrogen shift)
- C=CBC[S+]([CH2-])O: activation energy 50.6 ± 0.5 kcal/mol  ([1,3] hydrogen shift)
- CS123=[O+]CC1[BH-]2C3: activation energy 54.8 ± 0.5 kcal/mol
- CC1[BH-]=C[S+](C)O1: activation energy 60.9 ± 0.5 kcal/mol
- C[S+]1C=[BH-]CCO1: activation energy 67.7 ± 0.5 kcal/mol


Start: CBCC(C)=O
- CB1CC(C)O1: activation energy 33.9 ± 0.4 kcal/mol
- C[BH-](C)CC#[O+]: activation energy 43.6 ± 0.4 kcal/mol  ([1,3] shift of a group)
- CB/C=C(/C)O: activation energy 46.8 ± 0.4 kcal/mol  ([1,3] hydrogen shift)
- C=C(O)CBC: activation energy 67.5 ± 0.5 kcal/mol  ([1,3] hydrogen shift)


Start: O=[N+]([O-])CBF
- [O-]/[N+](O)=C/BF: activation energy 52.6 ± 0.4 kcal/mol  ([1,3] hydrogen shift)


Start: Fc1ccc(CBS)cc1
- C=C1C=CC(F)=CC1BS: activation energy 43.2 ± 0.7 kcal/mol  ([1,3] shift of a group)
- FC1=CC=C2CBSC2C1: activation energy 69.7 ± 2.1 kcal/mol


Start: CBC(=O)OC
- CBOC.[C-]#[O+]: activation energy 11.4 ± 0.4 kcal/mol  (loss of carbon monoxide)
- COC1OB1C: activation energy 57.9 ± 0.4 kcal/mol
- C=[BH-]O/C=[O+]\C: activation energy 58.9 ± 0.4 kcal/mol